Loss of methanol, calculated (gas phase, no zero-point energy; closed-shell steps only; ±3 kJ/mol)

barrier in kJ/mol
- CCC(C)(OC)SS → C=C(CC)SS.CO: 289
- CO[C@@]1(F)C[C@H](Br)C=N1 → CO.FC1=NC=C(Br)C1: 265
- COC(=O)C(=O)SN → CO.O=C1NSC1=O: 241
- CC[C@@](O)(OC)[C@H]1CN1C → CCC(=O)C1CN1C.CO: 193
- C=C(C)[C@@](C)(OC)[C@@H](C)O → C=C(C)C(=C)C(C)O.CO: 296
- COC1(O)C=CCC1=S → CO.O=C1C=CCC1=S: 187
- CO[C@@H]1OP[C@@H]1S → CO.O=CC1PS1: 209
- CCC#COC(C)(Cl)OC → C=C(Cl)OC#CCC.CO: 348
- CCC/C(=C\N)OC → CCCC#CN.CO: 317
- CO[C@@H](C)[C@@](C)(Br)CN → C=CC(C)(Br)CN.CO: 289